Easiest reactions found, calculated (gas phase, no zero-point energy; products apart; closed-shell steps only)

reaction, reaction energy, barrier (kJ/mol)
CO/C=C\Br >> CO[C]CBr  +197 ± 1  280 ± 1
CO/C=C\Br >> CC(Br)C=O  -95 ± 2  326 ± 2
CO/C=C\Br >> [CH2-]/[O+]=C/CBr  +183 ± 2  359 ± 8
CO/C=C\Br >> C#C.COBr  +266 ± 1  421 ± 9
O=C(Cc1ccncc1)OP(=O)(O)O >> O=C(Cc1ccncc1)OP(=O)([O-])[OH2+]  +129 ± 4  207 ± 4
CC(C)CC(O)(F)CF >> CC(C)CC(=O)CF.F  +40 ± 3  186 ± 3
CC(C)CC(O)(F)CF >> CC(C)/C=C(/O)CF.F  +90 ± 3  228 ± 3
CC(C)CC(O)(F)CF >> CC(C)/C=C(/F)CF.O  +101 ± 3  332 ± 3
CC(C)CC(O)(F)CF >> CC(C)C.O=C(F)CF  +40 ± 3  360 ± 3
CC(C)CC(O)(F)CF >> CC(C)C/C(F)=C\F.O  +108 ± 3  362 ± 3
NC1(O)CC=C=C(F)S1 >> N.O=C1CC=C=C(F)S1  +15 ± 3  159 ± 3
NC1(O)CC=C=C(F)S1 >> C=CC#CF.NC(O)=S  +42 ± 3  160 ± 3
NC1(O)CC=C=C(F)S1 >> N=C1CC=C=C(F)S1.O  +40 ± 3  218 ± 3